Computed barriers for different R in [R]C(C)=O with dimethylborane (addition) (electronic energies, gas phase; relative to separate molecules; lowest routes found; from a machine-learned potential, ±3 kJ/mol)

R = methylsulfinyl: CBC.CC(=O)S(C)=O → CB(C)OC(C)S(C)=O

| R | barrier (kJ/mol) | reaction energy (kJ/mol) |
|---|---|---|
| trimethylsilyl | 9 | -230 |
| propargyl | 12 | -223 |
| cyanomethyl | 15 | -228 |
| 2-oxopropyl | 15 | -220 |
| methylsulfinyl | 20 | -226 |
| acetamido | 44 | -187 |